Calculated reactions (gas phase, no zero-point energy; relative to separate molecules; from a machine-learned potential)

reactant: C=C1CC1=N.Cc1cn[nH]c1S
product: C[C@]1([C@]2(C)C=NNC2=S)CC1=N
barrier: 17.9 ± 0.8 kcal/mol

reactant: C=C1CC1=N.Cc1cn[nH]c1S
product: C[C@@]1(C[C@@H]2CC2=N)C=NNC1=S
barrier: 19.1 ± 0.9 kcal/mol

reactant: C=C1CC1=N.Cc1cn[nH]c1S
product: Cc1cnn(CC2CC2=N)c1S
barrier: 64.1 ± 0.8 kcal/mol

* * *

reactant: CC(C)(C)CCN=[N+]=[N-]
product: CC(C)(C)CC=N.N#N
barrier: 41.6 ± 2.1 kcal/mol

reactant: CC(C)(C)CCN=[N+]=[N-]
product: CC(C)(C)C1CN1.N#N
barrier: 42.2 ± 2.1 kcal/mol

reactant: CC(C)(C)CCN=[N+]=[N-]
product: C=CC(C)(C)C.[N-]=[N+]=N
barrier: 43.4 ± 0.6 kcal/mol

reactant: CC(C)(C)CCN=[N+]=[N-]
product: CC(C)(C)C/C=N\N=N
barrier: 61.3 ± 0.6 kcal/mol

reactant: CC(C)(C)CCN=[N+]=[N-]
product: C=N/N=N\CC(C)(C)C
barrier: 77.8 ± 0.6 kcal/mol

* * *

reactant: NCC1=C(N)C=C=C1Cl
product: NCC1=C=C(Cl)C=C1N
barrier: 49.1 ± 2.1 kcal/mol

reactant: NCC1=C(N)C=C=C1Cl
product: N/C=C1\C(N)=CC=C1Cl
barrier: 63.9 ± 2.1 kcal/mol

reactant: NCC1=C(N)C=C=C1Cl
product: NCC1=C(Cl)C=C=C1N
barrier: 64.4 ± 2.1 kcal/mol

reactant: NCC1=C(N)C=C=C1Cl
product: N=C1C=CC(Cl)=C1CN
barrier: 77.6 ± 2.1 kcal/mol